Loss of methanol, calculated (electronic energies, gas phase; products apart; closed-shell steps only; machine-learned potential)

(reaction energy, barrier; kcal/mol)
CCOC(N)OOC → CCOC(N)=O.CO: -74 ± 1, 44 ± 2
COC(=O)C(N)(C#N)CC(=O)O → CO.N#CC1(N)CC(=O)OC1=O: 22 ± 1, 54 ± 1
CCNC(C)(OC)SN → C=C(NCC)SN.CO: 16 ± 1, 55 ± 1
CCC1(OC)C=CCO1 → CCc1ccco1.CO: 3 ± 1, 56 ± 1
C=C(F)CNOC → C=C(F)C=N.CO: -22 ± 1, 60 ± 1
CCC(N)(C=S)OC → CCC(N)=C=S.CO: 23 ± 1, 62 ± 1
CCCC(N)(C#N)OC → CC/C=C(\N)C#N.CO: 15 ± 1, 63 ± 1
C/N=N/CCOC → C=C/N=N/C.CO: 14 ± 1, 65 ± 1
C=C=C[C@H](OC)[C@H](C)N → C=C=C=CC(C)N.CO: 25 ± 1, 73 ± 1
CON(CCl)C(C)C → CC(C)=NCCl.CO: -17 ± 1, 75 ± 1
N#CC(N)CO → CO.N#CC=N: 28 ± 1, 76 ± 2
COC[C@H](CN)[C@@H](N)Cl → C=C(CN)C(N)Cl.CO: 15 ± 1, 77 ± 1
C=C(OC)SC(C)C(C)(C)F → C#CSC(C)C(C)(C)F.CO: 34 ± 1, 81 ± 1
CC(N)(C#N)CO → CC(=N)C#N.CO: 24 ± 1, 107 ± 1